Loss of carbon monoxide, calculated barrier and reaction energy (gas phase, no zero-point energy; products apart; closed-shell steps only; from a machine-learned potential)

barrier, reaction energy in kcal/mol
C=C=C(OC)C(C=O)CC>>C=C/C(=C\CC)OC.[C-]#[O+]  48.4 ± 0.4  -14.5 ± 0.4
C=C(C=O)C(C=O)CBr>>C/C(C=O)=C\CBr.[C-]#[O+]  47.2 ± 0.6  -3.0 ± 0.6
C[SiH2]SC(=O)C=O>>C[SiH2]S[C]O.[C-]#[O+]  58.0 ± 0.5  +43.7 ± 0.5
CC(Cl)(C=O)/C=C(\F)N=C=O>>C/C(Cl)=C/C(F)N=C=O.[C-]#[O+]  54.7 ± 0.8  -1.9 ± 0.8
CC(=C=C=O)CS>>CC1=CSC1.[C-]#[O+]  50.4 ± 0.5  -10.6 ± 0.5
C=C1COC(=O)C1=O>>C=C1COC1=O.[C-]#[O+]  65.6 ± 0.3  +14.3 ± 0.3
C=C(C=O)C(C=O)CBr>>C/C(C=O)=C/CBr.[C-]#[O+]  46.8 ± 0.6  -0.7 ± 0.6
CC(O)CC(=O)Br>>CC(O)CBr.[C-]#[O+]  80.2 ± 0.6  +8.8 ± 0.5